Addition, calculated (gas phase, electronic energies; relative to separate molecules; closed-shell steps only; from a machine-learned potential, ±4 kJ/mol)

barrier, reaction energy in kJ/mol
C=C(BC)CC.CO[C@@H]1S[C@@H]1N | CB[C@@](C)(CC)[C@@]1(OC)S[C@@H]1N | 293 | -82
C/C(N)=N/O.CN(C)CC=O | C=C(N)N(O)C(O)CN(C)C | 145 | +20
CC(C#N)CO.CC(Cl)=C=O | C[C@@H](C#N)[C@@H](O)[C@@](C)(Cl)[C]O | 327 | +67
C=C/N=C/C=O.C=CC1CCP1 | C=C/N=C/COC/C=C1\CCP1 | 175 | -17
C/C=C1\CSS1.O=NC1CCS1 | C=C[C@@]1(N(O)[C@@H]2CCS2)CSS1 | 138 | -104
C=C/N=C/C=O.C=CC1CCP1 | C=C/N=C/C(O)C/C=C1\CCP1 | 118 | -73